Loss of hydrogen cyanide, calculated reaction energy and barrier (electronic energies, gas phase; products apart; closed-shell steps only)

reaction energy, barrier in kcal/mol
- C/C=C/OC=N → C#N.CCC=O: +1.6 ± 0.4, 40.2 ± 0.5
- C=NC(C=N)(CF)CS → C#N.N/C=C(/CF)CS: -1.7 ± 0.6, 43.6 ± 0.7
- C=NC/C(Cl)=C(/C)O → C#N.C=C(Cl)C(C)O: +7.8 ± 0.6, 51.9 ± 0.6
- CB([SiH3])C/C(O)=N/NC#N → C#N.CB([SiH3])CC(=O)N=N: +21.3 ± 0.7, 55.7 ± 0.7
- N=CP[C@@H]1C[C@H](O)C1 → C#N.O[C@@H]1C[C@H](P)C1: +9.5 ± 0.6, 62.3 ± 0.6
- CC=C=C(C)[SiH2]/N=C\O → C#N.C/C=C(/O)C(C)=[SiH2]: +47.5 ± 0.6, 65.1 ± 0.6
- N#CC1C=C([SiH3])C1 → C#N.[SiH2]=C1C=CC1: +48.6 ± 0.5, 75.5 ± 0.5
- N#CC1C=C(CO)C1 → C#N.O/C=C1\C=CC1: +27.8 ± 0.6, 76.5 ± 0.6
- N#CC1C=C(C2CCC2)C1 → C#N.C1=CC(=C2CCC2)C1: +32.5 ± 0.7, 79.2 ± 0.7
- N#CC1C=C(C2CCC2)C1 → C#N.C1=CC(C2CCC2)=C1: +65.9 ± 0.7, 93.0 ± 0.7
- N=C/C(N)=N\[SiH](CO)CF → C#N.N/C=N/[SiH](CO)CF: +12.5 ± 0.7, 94.9 ± 2.1
- CC(C=N)C/C(O)=C(\N)CN → C#N.CCC/C(O)=C(\N)CN: +11.8 ± 0.8, 105.7 ± 0.8